Calculated barriers (gas phase, no zero-point energy; relative to separate molecules)

reaction, barrier (eV)
C=C/C(=C/C)OCCl>>CC1CC=C1OCCl  1.86 ± 0.02
C=C/C(=C/C)OCCl>>CC=C=CC.O=CCl  2.48 ± 0.02
C=C/C(=C/C)OCCl>>C=O.CC=C=CCCl  2.51 ± 0.02
C=C/C(=C/C)OCCl>>C=C[C-](CC)/[O+]=C/Cl  2.53 ± 0.02
C=C/C(=C/C)OCCl>>C=CC(=O)C(C)CCl  2.62 ± 0.09
C=C/C(=C/C)OCCl>>C/C=C1/C=CCO1.Cl  2.83 ± 0.03
C=C(O)C(CC)(NO)C(O)=S>>CC/C(NO)=C(\C)O.O=C=S  0.83 ± 0.03
C=C(O)C(CC)(NO)C(O)=S>>CC/C(C(O)=S)=C(\C)O.N=O  2.42 ± 0.03
C=C(O)C(CC)(NO)C(O)=S>>CCC(NO)(C(C)=O)C(O)=S  2.76 ± 0.03
C=C(O)C(CC)(NO)C(O)=S>>C=C1OC(=S)C1(CC)NO.O  2.95 ± 0.03
C=C(O)C(CC)(NO)C(O)=S>>C=C=C(CC)NO.O.O=C=S  3.18 ± 0.03
C[C@@H]1N=C[C@H]1N.SC1(S)CNC1>>C=NC(C)C=[NH2+].[S-]C1(S)CNC1  1.80 ± 0.04